Retro-[2+2] cycloaddition: 6 computed examples (gas phase, electronic energies; products apart; closed-shell steps only)

(barrier, reaction energy; kcal/mol)
C=C(C1COC1)C(C)(O)O>>C=CC(=C)C(C)(O)O.C=O  64 ± 1  +7 ± 1
CC[C@@H]1S[C@@](N)(Br)[C@H]1C>>C/C=C/CC.NC(=S)Br  61 ± 1  +15 ± 1
O=CO[C@@H]1OC(=O)[C@@H]1O>>O=C=O.O=CO/C=C\O  38 ± 1  -15 ± 1
C/C=C/C1(N)CCN1>>C/C=C/C(=N)N.C=C  67 ± 2  +2 ± 1
FC1(Cl)N=NC1=S>>FC(Cl)=C=S.N#N  21 ± 1  -44 ± 1
C=C1C(=O)N=C1N(C)N>>C=C=C=O.CN(N)C#N  62 ± 1  +46 ± 1